Calculated barriers (electronic energies, gas phase; machine-learned potential)

reactant: O=C1N2CCC2=[CH:2]C[PH:1]1
product: [O-]C1=[P:1]C[CH2:2]C2=[N+]1CC2
bonds: broken P1–H3; formed C2–H3
barrier: 44.2 ± 0.6 kcal/mol

reactant: C1=C2CCN2C(=[O:1])[PH:2]C1
product: C1=C2CCN2C([OH:1])=[P:2]C1
bonds: broken P2–H3; formed O1–H3
barrier: 54.2 ± 0.7 kcal/mol

reactant: O=[C:1]1[PH:2]CC=C2CC[N:3]21
product: O=[C:1]=[P:2]C/C=C1/CC[NH:3]1
bonds: broken C1–N3, P2–H4; formed N3–H4
barrier: 63.0 ± 0.6 kcal/mol

reactant: O=C1PCC=[C:1]2[CH2:2][CH2:3][N:4]12
product: O=C(PCC=[C:1]=[CH2:2])[N:4]=[CH2:3]
bonds: broken C1–N4, C2–C3
barrier: 86.4 ± 2.1 kcal/mol